Lowest calculated barriers found (gas phase, no zero-point energy; products apart; closed-shell steps only)

product, barrier, reaction energy (kcal/mol)

Start: C=C(OC)C(C)C
CCC(=O)C(C)C	75.5 ± 0.3	-21.1 ± 0.3  ([1,3] shift of a group)
C#CC(C)C.CO	81.5 ± 0.3	34.8 ± 0.3  (loss of methanol)
C=C=C(C)C.CO	90.1 ± 0.3	32.5 ± 0.3  (loss of methanol)


Start: CN(SN)C(O)NS
CN(C=O)SN.NS	46.9 ± 0.6	1.1 ± 0.6
C[NH+](SN)C(O)[N-]S	50.6 ± 0.6	38.0 ± 0.6  ([1,3] hydrogen shift)
CNSN.O/C=N/S	51.5 ± 0.6	14.9 ± 0.6


Start: CC/C=C/N(C)C(O)NC
CC/C=C/NC.CNC=O	39.8 ± 0.7	-2.1 ± 0.7
CCC/C=N\C.CNC=O	40.6 ± 0.7	-2.1 ± 0.7


Start: C=C(/C=N\CF)C1C=N1
C/C(=C\N=C\F)C1C=N1	30.9 ± 0.6	-11.8 ± 0.6  ([1,5] hydrogen shift)


Start: C=C(CO)OC#N
C=C=CO.N=C=O	49.5 ± 0.5	3.5 ± 0.5  (loss of isocyanic acid)
C=C1COC(=N)O1	55.5 ± 0.5	-22.5 ± 0.5
C=C(CO)N=C=O	59.8 ± 0.6	-29.3 ± 0.5  ([1,3] shift of a group)


Start: NSNC1(O)CCC1
NSN.O=C1CCC1	51.1 ± 0.6	13.6 ± 0.6
NSN=C1CCC1.O	57.1 ± 0.6	13.8 ± 0.6  (loss of water)
N.OC1(N=S)CCC1	57.5 ± 0.6	30.2 ± 2.1  (loss of ammonia)
CCCC(=O)NSN	65.2 ± 0.6	-24.7 ± 0.6


Start: C/C=C/C1(CCC)CO1
C/C=C/C(C=O)CCC	48.5 ± 2.0	-18.4 ± 0.4
CC/C=C(\C=O)CCC	62.9 ± 2.0	-21.1 ± 0.4
C/C=C/C(=O)CCCC	65.5 ± 2.0	-25.9 ± 0.4
CC=C=C(CO)CCC	70.5 ± 0.4	2.9 ± 0.4


Start: C=C(CN)C(O)O
C=C(C=O)CN.O	44.3 ± 0.5	9.7 ± 0.5  (loss of water)
NC/C(=C\O)CO	60.8 ± 0.5	4.0 ± 0.5  ([1,3] shift of a group)
C[C@]1(CN)O[C@@H]1O	68.5 ± 0.5	11.8 ± 0.5
CC(CN)C(=O)O	69.6 ± 0.5	-27.1 ± 0.5
NC[C@]1(O)C[C@@H]1O	76.6 ± 0.5	15.1 ± 0.5
CC1(C(O)O)CN1	81.3 ± 0.5	7.3 ± 0.5
C=CCN.O=CO	82.6 ± 0.5	6.1 ± 0.5  (loss of formic acid)
C=CC(O)O.C=N	110.3 ± 0.5	27.7 ± 0.5